Isomers by computed energy, kcal/mol (gas phase, no zero-point energy; best shapes found; machine-learned potential, ±0.4 kcal/mol)

Clc1ncco1  0.0
C#CNC(=O)Cl  22.4
Clc1[nH+][c-]co1  49.4
ClC1[C]N[C]O1  77.7